Calculated reactions, lowest barriers found (gas phase, no zero-point energy; products apart; closed-shell steps only; machine-learned potential)

# O=C(CCc1ccccc1)CC(F)F

| product | reaction energy (kJ/mol) | barrier (kJ/mol) |
|---|---|---|
| F.O=C(/C=C/F)CCc1ccccc1 | 83 ± 4 | 272 ± 4 |
| O/C(=C\Cc1ccccc1)CC(F)F | 38 ± 4 | 278 ± 4 |
| C=C(CC(F)F)OC1C=CC=CC1=C | 215 ± 4 | 293 ± 4 |
| O/C(=C/Cc1ccccc1)CC(F)F | 44 ± 4 | 297 ± 4 |

# C/N=C(\F)OC(C)F

| product | reaction energy (kJ/mol) | barrier (kJ/mol) |
|---|---|---|
| C=CF.CNC(=O)F | 14 ± 2 | 186 ± 2 |
| CC(F)N(C)C(=O)F | -89 ± 2 | 250 ± 2 |
| C=CO/C(F)=N/C.F | 90 ± 2 | 264 ± 2 |
| C/N=C(/O)F.C=CF | 97 ± 2 | 278 ± 2 |
| CC=O.CN=C(F)F | 77 ± 2 | 279 ± 2 |

# C=CCC(=O)CC(C)=O

| product | reaction energy (kJ/mol) | barrier (kJ/mol) |
|---|---|---|
| CC1=CC(=O)CC(C)O1 | -58 ± 2 | 199 ± 2 |
| C=C1CC(=O)CCCO1 | 15 ± 2 | 234 ± 2 |
| C=CC/C(O)=C\C(C)=O | 22 ± 2 | 249 ± 2 |
| C=CC.CC(=O)C=C=O | 88 ± 2 | 254 ± 2 |
| C=CCC(=O)CC(=C)O | 42 ± 2 | 265 ± 2 |

# C=C1O[C@@H](P(C)O)[C@@H]1OC

| product | reaction energy (kJ/mol) | barrier (kJ/mol) |
|---|---|---|
| CO[C@H]1[C@H]2O[C@]1(C)OP2C | -9 ± 3 | 196 ± 3 |
| CO[C@@H]1C(=O)C[C@H]1P(C)O | -75 ± 3 | 208 ± 9 |
| C=O.CC1=CC(P(C)O)O1 | 53 ± 3 | 243 ± 3 |
| C=C=O.CO/C=C/P(C)O | 14 ± 3 | 244 ± 3 |
| C=C1OCC1OC.CP=O | 103 ± 3 | 317 ± 3 |
| C#C[C@@H](OC)[C@@H](O)P(C)O | 40 ± 3 | 363 ± 3 |
| C=C=C(OC)C(O)P(C)O | 24 ± 3 | 400 ± 3 |

# C=NOCCCC

| product | reaction energy (kJ/mol) | barrier (kJ/mol) |
|---|---|---|
| C#N.CCCCO | -100 ± 2 | 248 ± 2 |
| C=CCC.CN=O | 124 ± 2 | 256 ± 2 |

# CC1=C(F)C(Br)CO1

| product | reaction energy (kJ/mol) | barrier (kJ/mol) |
|---|---|---|
| CC1(Br)OCC=C1F | -7 ± 2 | 112 ± 2 |
| CC(=O)[C@@]1(F)C[C@H]1Br | 26 ± 2 | 233 ± 9 |
| CC(=O)/C(F)=C(\C)Br | -18 ± 2 | 299 ± 2 |